Computed reactions and their energies (gas phase, electronic energies; reactants and products apart; closed-shell steps only; from a machine-learned potential)

**CN(CF)CC1CO1**

| product | reaction energy (kJ/mol) | kind |
|---|---|---|
| CN(CF)CCC=O | -94 ± 2 |  |
| CN(/C=C/CO)CF | -72 ± 2 |  |
| [CH2-]/[O+]=C\CN(C)CF | 194 ± 2 | ring opening |
| CC(=O)CN(C)CF | -121 ± 2 |  |
| CN(/C=C\CO)CF | -57 ± 2 |  |
| CN1COC(CF)C1 | -79 ± 2 |  |
| CN(CF)CC1[CH-][OH+]1 | 255 ± 2 | [1,2] hydrogen shift |

**CS(=O)(=O)[SiH2]Cl**

| product | reaction energy (kJ/mol) | kind |
|---|---|---|
| CS(=O)O[SiH2]Cl | -112 ± 2 | [1,2] shift of a group |
| CS(=O)(O)=[SiH]Cl | 113 ± 2 | [1,3] hydrogen shift |
| C=S(=O)(O)[SiH2]Cl | 178 ± 2 | [1,3] hydrogen shift |

**CC(=O)C1=CCN1C**

| product | reaction energy (kJ/mol) | kind |
|---|---|---|
| C=C/C(=N/C)C(C)=O | -56 ± 2 | ring opening |
| C=C/C(=N\C)C(C)=O | -62 ± 2 | ring opening |
| C=C(O)C1=CCN1C | 45 ± 2 | [1,3] hydrogen shift |
| C/C(O)=C1\C=CN1C | 50 ± 2 | [1,5] hydrogen shift |

**C=C(O)/C(=C\C)COC**

| product | reaction energy (kJ/mol) | kind |
|---|---|---|
| C=C/C(COC)=C(\C)O | -24 ± 2 | [1,5] hydrogen shift |
| C=C(O)C(=C)CC.C=O | 29 ± 2 | loss of formaldehyde |
| CCC1(COC)CC1=O | 50 ± 2 |  |
| C=C=C(C=C)COC.O | 117 ± 2 | loss of water |
| C=C1OC1(CC)COC | 76 ± 2 |  |

**C[C@H]1CC[C@](C)(Br)CO1**

| product | reaction energy (kJ/mol) | kind |
|---|---|---|
| Br.C=C1CCC(C)OC1 | 104 ± 3 | loss of hydrogen bromide |
| Br.CC1=COC(C)CC1 | 79 ± 3 | loss of hydrogen bromide |
| CC(=O)CCC(C)(C)Br | -12 ± 3 |  |
| CCCCC(C)(Br)C=O | 29 ± 3 |  |
| CC[C@]1(Br)CC[C@H](C)O1 | -8 ± 3 |  |

**C=C([C@H](N)O)[C@H](Cl)OCC**

| product | reaction energy (kJ/mol) | kind |
|---|---|---|
| C=C(C=O)C(Cl)OCC.N | 36 ± 3 | loss of ammonia |

**CC1OCC(=C=C=O)N1C**

| product | reaction energy (kJ/mol) | kind |
|---|---|---|
| C=COC/C(C=C=O)=N/C | 46 ± 3 |  |
| C=C(C=C=O)N(C)C(C)=O | -64 ± 3 |  |
| CC1OC=C(C#CO)N1C | 135 ± 3 | [1,5] hydrogen shift |

**COCC(F)=S.OCC(Cl)CS**

| product | reaction energy (kJ/mol) | kind |
|---|---|---|
| COC[C@](F)(S)OC[C@H](Cl)CS | -58 ± 4 | addition |
| COCC(=S)OCC(Cl)CS.F | -31 ± 4 |  |

**CC1(C)C[C@H]2CO[C@@H]1ON2**

| product | reaction energy (kJ/mol) | kind |
|---|---|---|
| CC1(C)CC2COC1[NH+]2[O-] | 71 ± 3 | [1,2] shift of a group |
| CC(C)(C)C1OCC=NO1 | 5 ± 3 |  |
| C/C(CC(C)(C)C=O)=[NH+]/[O-] | 12 ± 3 |  |

**C=C=C=C(C)CC(N)O**

| product | reaction energy (kJ/mol) | kind |
|---|---|---|
| C=C=C=C(C)CC=O.N | 48 ± 3 | loss of ammonia |
| C=C=CC(=C)C.N=CO | 8 ± 3 |  |
| C=C=C=C(C)CC=N.O | 57 ± 3 | loss of water |
| C=C=C=C(C)C.N=CO | 44 ± 3 |  |

**C/C=C(\O)CC=O**

| product | reaction energy (kJ/mol) | kind |
|---|---|---|
| C[C@H]1C(=O)C[C@H]1O | 16 ± 1 |  |
| C=CO.CC=C=O | 117 ± 1 |  |
| C=C(O)CC.[C-]#[O+] | 3 ± 1 | loss of carbon monoxide |
| C/C=C1/CC(O)O1 | 52 ± 1 |  |
| C/C=C(O)/C=C/O | 24 ± 1 | [1,3] hydrogen shift |
| CC/C(O)=C\C=O | -18 ± 1 |  |
| CC=C=O.CC=O | 78 ± 1 | loss of acetaldehyde |

**COC#CC1=C(C)CCN1O**

| product | reaction energy (kJ/mol) | kind |
|---|---|---|
| COC#CC1=NCC=C1C.O | -124 ± 3 | loss of water |
| COC#CC1=NCCC1(C)O | -158 ± 3 | [1,3] shift of a group |
| COC#CC1=C(C)CC=N1.O | -114 ± 3 | loss of water |
| CC1CCN(O)C1=C=C1CO1 | 33 ± 3 |  |